Partners for C1CC1C1CO1: lowest calculated barriers found (gas phase, electronic energies; reactants and products apart; closed-shell steps only; machine-learned potential)

| partner | products | barrier (kJ/mol) | reaction energy (kJ/mol) |
|---|---|---|---|
| methylborane | CBC(OC)C1CC1 | 136 ± 2 | -129 ± 2 |
| hydroxyborane | OBCOCC1CC1 | 184 ± 2 | -131 ± 2 |
| water | OCC(O)C1CC1 | 211 ± 1 | -103 ± 1 |
| phosphine | OCC(P)C1CC1 | 216 ± 9 | -140 ± 2 |
| dimethylborane | CBC[C@H](CC)[C@H]1CO1 | 235 ± 3 | -119 ± 3 |
| 1-methoxybutadiene | C/C=C\[C@H](OC)C1([C@H]2CO2)CC1 | 256 ± 2 | -86 ± 2 |
| isoprene | C/C=C(/C)C[C@H]1C[C@@H]1[C@@H]1CO1 | 256 ± 2 | -92 ± 2 |
| formonitrile oxide | C#N.[O-][O+]1CC1C1CC1 | 263 ± 3 | 202 ± 3 |
| N,N-dimethylvinylamine | C[C@H](N(C)C)[C@]1(C2CC2)CO1 | 268 ± 3 | -93 ± 3 |